Easiest reactions found, calculated (electronic energies, gas phase; reactants and products apart; ±0.5 kcal/mol)

O=C1C=CCN=N1
  C=CC=C=O.N#N   energy change -35.9 kcal/mol, Ea = 15.9 kcal/mol  (retro-[4+2] cycloaddition)
  [O-]c1ccc[nH+]n1   energy change -16.7 kcal/mol, Ea = 42.9 kcal/mol  ([1,2] hydrogen shift)
  O=C1C2CC=NN12   energy change 17.8 kcal/mol, Ea = 47.8 kcal/mol
  OC1=C=CCN=N1   energy change 60.9 kcal/mol, Ea = 73.8 kcal/mol  ([1,3] hydrogen shift)

CC1N=CN1C.O=C=C=NCCl
  CC1N=CN1CC(=O)/C=N/CCl   energy change -51.4 kcal/mol, Ea = 32.7 kcal/mol  (addition)

COC(=C=O)C/C=C\N
  CO[C@@]1(C=O)C[C@@H]1C=N   energy change -5.9 kcal/mol, Ea = 40.4 kcal/mol
  C=O.N/C=C\CC#CO   energy change 31.4 kcal/mol, Ea = 66.0 kcal/mol  (loss of formaldehyde)

COC(O)Cc1ccc(C)cc1
  CO.Cc1ccc(CC=O)cc1   energy change 15.1 kcal/mol, Ea = 44.8 kcal/mol  (loss of methanol)
  CO/C=C/c1ccc(C)cc1.O   energy change 15.9 kcal/mol, Ea = 75.6 kcal/mol  (loss of water)
  COC=O.Cc1ccc(C)cc1   energy change 0.8 kcal/mol, Ea = 81.0 kcal/mol
  C.Cc1ccc(CC(=O)O)cc1   energy change -17.1 kcal/mol, Ea = 98.6 kcal/mol  (loss of methane)